Isomers, calculated energies in kcal/mol (gas phase, electronic energies; best shapes found)

N#CC(=O)NN  0
N#C[C-](O)[NH+]=N  29 ± 1
N#CC1(O)NN1  30 ± 1

CCSC(=O)CC  0
CCC(=O)CCS  8 ± 1
CCC1(O)CCS1  15 ± 1
C/C=C(\O)CCS  18 ± 1
C/C=C(/O)CCS  19 ± 1

O=C=NC/C=C/c1ccc(C(F)(F)F)cc1  0
C=C/C=C1/C=CC(C(F)(F)F)=CC1N=C=O  27 ± 1
C=CC(OC#N)c1ccc(C(F)(F)F)cc1  28 ± 1

C[C@H]1S[C@@](O)(F)CC1=O  0
CC1=C[C@](O)(F)S[C@H]1O  12 ± 1
C=C(C)C(O)SC(=O)F  13 ± 1
C[C@]1(C=O)C[C@](O)(F)S1  16 ± 1
C[C@@]1(CC(=O)F)O[C@@H]1S  21 ± 1
C[C@]12C[C@](O)(F)S[C@H]1O2  24 ± 1

C/N=C1\CCC(=S)OC1=S  0
C=NC1=C(S)OC(=S)CC1  1 ± 1
C/N=C1\SC12CCC(=S)O2  2 ± 1
C/N=C(\CC=C=S)C(=O)S  6 ± 1
CN1SC(=O)CCC1=C=S  9 ± 1
C/N=C1\CC=C(S)OC1=S  9 ± 1
C=CC(=S)OC(S)=C=NC  32 ± 1

C[C@]1(Cl)C[C@H](NN)N=N1  0
C[C@]1(Cl)C[C@@H]2NNN1N2  16 ± 1
CC(C)(Cl)/N=N\C=N/N  18 ± 1
C[C@]1(Cl)C[C@H]([N-]N)[NH+]=N1  31 ± 2